[3,3] sigmatropic shift, calculated (gas phase, electronic energies; closed-shell steps only; from a machine-learned potential)

reaction energy, barrier in kcal/mol
C#CC1(CC)CC1=O → C=C1OC=C=C1CC: 11.6 ± 0.3, 37.3 ± 2.0
C#CCN(C=O)CCc1ccccc1 → C=C=CO/C=N\CCc1ccccc1: 20.4 ± 1.0, 62.4 ± 1.0
N=C=C1NC/C(=C\N)O1 → C=C1OC(=N)C(=N)C1N: -36.2 ± 0.6, 46.3 ± 0.7
N#Cc1ccc(CN(C=O)CCl)cc1 → C=C1C=CC(C#N)=CC1O/C=N/CCl: 49.4 ± 1.0, 72.5 ± 1.0
CCN(C=O)Cc1ccc(N)cc1 → C=C1C=CC(N)=CC1O/C=N/CC: 46.7 ± 0.9, 71.2 ± 0.9
CC(=O)CN(C=O)Cc1ccc(C(F)(F)F)cc1 → C=C1C=CC(C(F)(F)F)=CC1O/C=N/CC(C)=O: 48.5 ± 1.3, 72.5 ± 1.3
C#CCN(C)C=O → C=C=CO/C=N\C: 21.1 ± 0.5, 62.0 ± 0.5
Cc1ccc(CN(C=O)CBr)cc1 → C=C1C=CC(C)=CC1O/C=N\CBr: 51.8 ± 0.9, 69.5 ± 0.9
COc1ccc(CN(C=O)CCF)cc1 → C=C1C=CC(OC)=CC1O/C=N/CCF: 43.7 ± 1.1, 73.8 ± 1.1
O=c1ccn(Oc2ccccc2)cc1 → O=C1C=CC=C[C@H]1[C@@H]1C=NC=CC1=O: -11.7 ± 1.0, 25.9 ± 1.0
CN(C=O)Cc1ccc(Cl)cc1 → C=C1C=CC(Cl)=CC1O/C=N\C: 52.3 ± 0.8, 71.7 ± 0.8